Isomers by computed energy, kcal/mol (gas phase, no zero-point energy; best shapes found; from a machine-learned potential, ±0.4 kcal/mol)

COC[SiH](C)O  0.0
CO[SiH](C)CO  4.9
COCC[SiH2]O  5.3
CO[SiH2]CCO  11.3
COC[SiH2]CO  50.7